[1,5] hydrogen shift, calculated reaction energy (gas phase, no zero-point energy; closed-shell steps only; machine-learned potential)

(reaction energy; kJ/mol)
C/C(O)=C(/C)C(F)=C=CCO → C=C(O)/C(C)=C(F)\C=C\CO: -66 ± 3
CNNCC(=S)Cl → C[N-]NCC(=[SH+])Cl: 154 ± 9
C=C1C(=O)NCCC1C → CC1=C([O-])[NH+]=CCC1C: 155 ± 3
C=N/C(C)=C(/C)CCl → C/N=C(C)\C(C)=C\Cl: 1 ± 2
CC1(O)C=NN=C1CO → CC1(O)CN=N/C1=C/O: -11 ± 3
CC(=O)N=C=CN → C/C(O)=N/C#CN: 36 ± 2
C=N/C(C)=C(/C)CCl → C=C(CCl)/C(C)=N/C: -4 ± 2
C/C(O)=[O+]/c1ccccc1 → CC(=O)/[O+]=C1/C=CC=CC1: 54 ± 2
C/C(P)=C/C#CC#N → C=C(P)C=C=CC#N: 12 ± 2
C/N=C(/OC)C1=CC=CC1N → C/N=C(/OC)C1C=CC=C1N: -16 ± 3
C/C(P)=C/C#CC#N → CC(=P)C=C=CC#N: -4 ± 2
C/C(F)=C(/C)C(=O)N=S → C=C(F)/C(C)=C(\O)N=S: 13 ± 9
C#C/C(C)=C\N=N/C → C#CC(C)/C=N/N=C: -46 ± 2
CC#C/N=C(\O)C(C)C=N → CC=C=NC(=O)C(C)C=N: -33 ± 3